Calculated reactions, lowest barriers found (gas phase, electronic energies; products apart; closed-shell steps only; machine-learned potential)

reactant: CC(C)C(CC=O)CC=O
product: CC(C)[C@H]1C=CO[C@@H](O)C1
barrier: 36.1 ± 0.5 kcal/mol
reaction energy: -2.6 ± 0.4 kcal/mol

reactant: CC(C)C(CC=O)CC=O
product: CC(C)C(/C=C/O)CC=O
barrier: 71.2 ± 0.5 kcal/mol
reaction energy: +7.6 ± 0.4 kcal/mol

reactant: CC(C)C(CC=O)CC=O
product: CC(=O)C(CC=O)C(C)C
barrier: 86.2 ± 2.0 kcal/mol
reaction energy: -8.7 ± 0.4 kcal/mol

reactant: CC(C)C(CC=O)CC=O
product: CCC.O=C/C=C/CC=O
barrier: 95.7 ± 0.4 kcal/mol
reaction energy: +20.4 ± 0.4 kcal/mol

reactant: CC(C)C(CC=O)CC=O
product: C[C@@H](CC=O)[C@H](C)CC=O
barrier: 100.1 ± 0.5 kcal/mol
reaction energy: +0.5 ± 0.4 kcal/mol

reactant: C[Si](C)(C)CCCC=O
product: C=CO.C=C[Si](C)(C)C
barrier: 55.6 ± 0.6 kcal/mol
reaction energy: +32.5 ± 0.6 kcal/mol

reactant: C[Si](C)(C)CCCC=O
product: C[Si](C)(C)CC/C=C/O
barrier: 71.0 ± 0.6 kcal/mol
reaction energy: +8.7 ± 0.6 kcal/mol

reactant: C[Si](C)(C)CCCC=O
product: C=CC[Si](C)(C)C.C=O
barrier: 74.2 ± 0.6 kcal/mol
reaction energy: +29.9 ± 0.6 kcal/mol

reactant: C[Si](C)(C)CCCC=O
product: C[Si](C)(C)[C@H]1CC[C@@H]1O
barrier: 86.9 ± 0.6 kcal/mol
reaction energy: +13.1 ± 0.6 kcal/mol

reactant: C[Si](C)(C)CCCC=O
product: C.C[Si](C)=CCCC=O
barrier: 93.8 ± 0.6 kcal/mol
reaction energy: +50.1 ± 0.6 kcal/mol

reactant: C[Si](C)(C)CCCC=O
product: C=[Si](C)C.CCCC=O
barrier: 95.2 ± 0.7 kcal/mol
reaction energy: +51.5 ± 0.6 kcal/mol

reactant: CC(CC=O)c1cccs1
product: C=COC1C=CS/C1=C\C
barrier: 54.2 ± 0.7 kcal/mol
reaction energy: +36.0 ± 0.7 kcal/mol

reactant: CC(CC=O)c1cccs1
product: C=C(C)c1cccs1.C=O
barrier: 66.0 ± 0.7 kcal/mol
reaction energy: +26.3 ± 0.7 kcal/mol

reactant: CC(CC=O)c1cccs1
product: CC1=C2SC=C[C@H]2[C@@H](O)C1
barrier: 66.3 ± 0.7 kcal/mol
reaction energy: +10.4 ± 0.7 kcal/mol

reactant: CC(CC=O)c1cccs1
product: C[C@H]1C=CO[C@]12CC=CS2
barrier: 72.6 ± 0.7 kcal/mol
reaction energy: +17.2 ± 0.7 kcal/mol

reactant: CC(CC=O)c1cccs1
product: CC(=C=C/C=C\S)CC=O
barrier: 94.3 ± 0.7 kcal/mol
reaction energy: +47.0 ± 0.7 kcal/mol

reactant: CC(=O)NC(C)CC=O
product: CC1=N[C@H](C)C[C@H](O)O1
barrier: 43.4 ± 0.6 kcal/mol
reaction energy: +6.3 ± 0.6 kcal/mol

reactant: CC(=O)NC(C)CC=O
product: C/C(O)=N\C(C)CC=O
barrier: 47.6 ± 0.6 kcal/mol
reaction energy: +12.7 ± 0.6 kcal/mol

reactant: CC(=O)NC(C)CC=O
product: C/C=N/C(C)=O.C=CO
barrier: 52.7 ± 0.6 kcal/mol
reaction energy: +37.9 ± 0.6 kcal/mol

reactant: CC(=O)NC(C)CC=O
product: C=CCC=O.CC(=N)O
barrier: 64.4 ± 0.6 kcal/mol
reaction energy: +34.6 ± 0.6 kcal/mol

reactant: CC(=O)NC(C)CC=O
product: C=C(O)NC(C)CC=O
barrier: 70.2 ± 0.6 kcal/mol
reaction energy: +26.6 ± 0.6 kcal/mol

reactant: CC(=O)NC(C)CC=O
product: CC(=O)NC(C)/C=C\O
barrier: 71.1 ± 0.6 kcal/mol
reaction energy: +10.3 ± 0.6 kcal/mol

reactant: CC(=O)NC(C)CC=O
product: C/C=N/C(C)=O.CC=O
barrier: 98.5 ± 0.7 kcal/mol
reaction energy: +28.7 ± 0.6 kcal/mol

reactant: CC(=O)NC(C)CC=O
product: C.CC(=O)/N=C\CC=O
barrier: 100.2 ± 0.6 kcal/mol
reaction energy: +29.9 ± 0.6 kcal/mol

reactant: CC(=O)NC(C)CC=O
product: C/C(O)=N/C(C)/C=C\O
barrier: 102.6 ± 0.6 kcal/mol
reaction energy: +19.2 ± 0.6 kcal/mol

reactant: O=CCC(CS)c1ccco1
product: O[C@H]1C[C@@H](c2ccco2)CS1
barrier: 39.5 ± 0.8 kcal/mol
reaction energy: -10.5 ± 0.8 kcal/mol

reactant: O=CCC(CS)c1ccco1
product: O=CC[C@H]1CS[C@@]12C=CCO2
barrier: 50.6 ± 0.8 kcal/mol
reaction energy: +13.3 ± 0.8 kcal/mol

reactant: O=CCC(CS)c1ccco1
product: C=COC1C=CO/C1=C\CS
barrier: 56.8 ± 0.8 kcal/mol
reaction energy: +32.0 ± 0.8 kcal/mol

reactant: O=CCC(CS)c1ccco1
product: C=COC1C=CO/C1=C/CS
barrier: 57.9 ± 0.8 kcal/mol
reaction energy: +31.4 ± 0.8 kcal/mol

reactant: O=CCC(CS)c1ccco1
product: O/C=C/C(CS)c1ccco1
barrier: 68.2 ± 0.8 kcal/mol
reaction energy: +7.9 ± 0.8 kcal/mol

reactant: O=CCC(CS)c1ccco1
product: C=S.O=CCCc1ccco1
barrier: 82.1 ± 0.8 kcal/mol
reaction energy: +25.6 ± 0.8 kcal/mol

reactant: O=CCC(CS)c1ccco1
product: C=C=O.SC/C=C1\CC=CO1
barrier: 83.9 ± 0.8 kcal/mol
reaction energy: +37.0 ± 0.8 kcal/mol

reactant: O=CCC(C=O)Cc1cccs1
product: O[C@H]1OC=C[C@@H]1Cc1cccs1
barrier: 43.1 ± 0.9 kcal/mol
reaction energy: +1.6 ± 0.8 kcal/mol

reactant: O=CCC(C=O)Cc1cccs1
product: C=O.O=CC/C=C/c1cccs1
barrier: 70.2 ± 0.8 kcal/mol
reaction energy: +29.5 ± 0.8 kcal/mol

reactant: O=CCC(C=O)Cc1cccs1
product: O=CC[C@H]1C[C@]2(C=CCS2)C1=O
barrier: 73.8 ± 0.8 kcal/mol
reaction energy: +17.7 ± 0.8 kcal/mol

reactant: O=CCC(C=O)Cc1cccs1
product: C=C1CC=CS1.O=C=CCC=O
barrier: 82.4 ± 0.8 kcal/mol
reaction energy: +43.6 ± 0.8 kcal/mol

reactant: Cc1ccc(C(C)CC=O)cc1
product: CC1=C[C@H]2C(=C(C)C[C@H]2O)C=C1
barrier: 71.6 ± 0.5 kcal/mol
reaction energy: +17.8 ± 0.5 kcal/mol

reactant: Cc1ccc(C(C)CC=O)cc1
product: C=C(C)c1ccc(C)cc1.C=O
barrier: 74.2 ± 0.5 kcal/mol
reaction energy: +28.1 ± 0.5 kcal/mol

reactant: Cc1ccc(C(C)CC=O)cc1
product: Cc1ccc([C@]2(C)C[C@@H]2O)cc1
barrier: 82.3 ± 2.1 kcal/mol
reaction energy: +16.6 ± 0.5 kcal/mol

reactant: C=CCC(CC#CC)CC=O
product: C=CCC1C=C=C(C)OCC1
barrier: 59.8 ± 0.5 kcal/mol
reaction energy: +12.9 ± 0.4 kcal/mol

reactant: C=CCC(CC#CC)CC=O
product: C=C/C=C\CC=O.C=C=CC
barrier: 62.9 ± 0.5 kcal/mol
reaction energy: +24.4 ± 0.5 kcal/mol